Easiest reactions found, calculated (gas phase, no zero-point energy; relative to separate molecules; products apart, ions in contact; closed-shell steps only; from a machine-learned potential)

reaction, barrier, reaction energy (kJ/mol)
CCN1C(C)=CCC1(C)ON>>CCN1[C@]2(C)CC[C@@]1(C)NO2  186 ± 3  -42 ± 3
CCN1C(C)=CCC1(C)ON>>C=C.CC1=NC(C)(ON)CC1  242 ± 3  52 ± 3
CCN1C(C)=CCC1(C)ON>>CC[N+]1=C(C)CC=C1C.N[O-]  243 ± 9  209 ± 9
CCN1C(C)=CCC1(C)ON>>CC[NH+]1C(C)=C[CH-]C1(C)ON  293 ± 3  195 ± 3
CCN1C(C)=CCC1(C)ON>>C=C(C/C=C(/C)NCC)ON  294 ± 3  68 ± 3
CCN1C(C)=CCC1(C)ON>>CC/N=C(C)/C=C\C(C)ON  330 ± 3  63 ± 3
C1CNCNC1.CC1=NCON1>>C.C1CNCN(C2=NCON2)C1  339 ± 4  -24 ± 4
CNCC1(OC=O)OCO1>>CN(C=O)CC1(O)OCO1  124 ± 3  -57 ± 3
CNCC1(OC=O)OCO1>>C=O.CNCC(=O)OC=O  168 ± 3  -6 ± 3
CNCC1(OC=O)OCO1>>CNCC(=O)OCOC=O  170 ± 3  -118 ± 3
CNCC1(OC=O)OCO1>>CNCC1(O)OCO1.[C-]#[O+]  250 ± 3  9 ± 3
C=C(CO)CSN(N)SP>>C=C(CO)CS.N=NSP  189 ± 9  21 ± 3
C=C(CO)CSN(N)SP>>OCC1CNN(SP)SC1  264 ± 3  -50 ± 3
C=C(CO)CSN(N)SP>>NN1SCC(CO)CPS1  278 ± 3  -82 ± 3
C=C(CO)CSN(N)SP>>CC1(CSN(N)SP)CO1  289 ± 3  35 ± 3
C=C(CO)CSN(N)SP>>C=CCSN(N)SP.C=O  394 ± 3  89 ± 3
C#C[C@H](CN)[Si@@H](C)CCC>>C=C=C[SiH](C)CCC.C=N  198 ± 3  77 ± 3
C#C[C@H](CN)[Si@@H](C)CCC>>C#CC(=C)[SiH](C)CCC.N  244 ± 3  49 ± 3
C#C[C@H](CN)[Si@@H](C)CCC>>C=C1NC[C@@H]1[Si@@H](C)CCC  322 ± 3  -34 ± 3
CC1NC(C)(C)C(=O)C1=O>>C/C=N/C(C)(C)C(=O)C=O  284 ± 3  70 ± 3
CC1NC(C)(C)C(=O)C1=O>>C=C(C)NC(C)C(O)=C=O  297 ± 3  140 ± 3
CC1NC(C)(C)C(=O)C1=O>>C=CNC(C)(C)C(O)=C=O  299 ± 3  146 ± 3
CC1NC(C)(C)C(=O)C1=O>>C=C(C)C(=O)C(=O)C(C)N  308 ± 3  39 ± 3
CC1NC(C)(C)C(=O)C1=O>>C=C(C)NC(C)C(=O)C=O  311 ± 3  62 ± 3
CC1NC(C)(C)C(=O)C1=O>>C[C@H]1C(=O)[C@@]2(O)N1C2(C)C  331 ± 3  123 ± 3